Calculated reactions, lowest barriers found (gas phase, electronic energies; reactants and products apart; closed-shell steps only)

Reactions of CCC1=C2CC(CC1)N(O)S2

| product | barrier (eV) | reaction energy (eV) | kind |
|---|---|---|---|
| C=CN(O)SC(=C)C(=C)CC | 2.17 ± 0.03 | 0.37 ± 0.03 |  |

---

Reactions of C=C/N=C/CO.O1[C@@H]2SS[C@H]12

| product | barrier (eV) | reaction energy (eV) | kind |
|---|---|---|---|
| C/C=N/[C@@H](CO)[C@@]12O[C@@H]1SS2 | 2.90 ± 0.03 | -1.25 ± 0.03 | addition |

---

Reactions of C#COC(N)C=N

| product | barrier (eV) | reaction energy (eV) | kind |
|---|---|---|---|
| C=C=O.N=CC=N | 0.72 ± 0.02 | -0.70 ± 0.02 | loss of ketene |
| N/C=C/NC=C=O | 0.91 ± 0.02 | -0.92 ± 0.02 | [3,3] sigmatropic shift |
| N/C=C\NC=C=O | 0.93 ± 0.02 | -0.97 ± 0.02 | [3,3] sigmatropic shift |
| N[C@@H]1N[C@H]1C=C=O | 1.68 ± 0.02 | -0.94 ± 0.02 |  |
| C=C=O.N=C=CN | 1.74 ± 0.02 | -0.08 ± 0.02 | loss of ketene |

---

Reactions of C=C(C=O)[C@]1(Cl)[C@H](C)[C@@H]1F

| product | barrier (eV) | reaction energy (eV) | kind |
|---|---|---|---|
| C=CC(F)/C(Cl)=C(\C)C=O | 1.66 ± 0.03 | -0.33 ± 0.03 |  |
| C=C(C=O)/C(=C\C)C(F)Cl | 2.18 ± 0.03 | -0.54 ± 0.03 |  |
| O/C=C1\CC[C@@H]2[C@H](F)[C@]12Cl | 3.67 ± 0.04 | -0.36 ± 0.03 |  |
| C#C[C@]1(Cl)[C@H](C)[C@@H]1F.[C-]#[O+].[H][H] | 3.99 ± 0.03 | 2.31 ± 0.03 |  |
| O=C[C@H]1CC[C@@H]2[C@H](F)[C@@]21Cl | 4.14 ± 0.03 | -0.61 ± 0.03 |  |

---

Reactions of CN[C@@]1(C)CSCC[C@]1(C)N

| product | barrier (eV) | reaction energy (eV) | kind |
|---|---|---|---|
| C=C1CCSCC1(C)NC.N | 3.28 ± 0.03 | 0.78 ± 0.03 | loss of ammonia |
| C.CNC1(C)CSCCC1=N | 3.51 ± 0.09 | 0.52 ± 0.03 | loss of methane |
| CN/C(C)=C/SCCC(C)N | 4.37 ± 0.09 | 0.61 ± 0.04 |  |
| CNC(C)CSCCC(C)=N | 4.46 ± 0.03 | 0.64 ± 0.03 |  |

---

Reactions of C/N=C1/CC(Cl)NC=C1Cl

| product | barrier (eV) | reaction energy (eV) | kind |
|---|---|---|---|
| C/N=C1/CC=NC=C1Cl.Cl | 1.29 ± 0.03 | 0.84 ± 0.03 | loss of hydrogen chloride |
| C=NC1=C(Cl)CNC(Cl)C1 | 3.38 ± 0.03 | 0.16 ± 0.03 | [1,5] hydrogen shift |
| CNC1=C(Cl)C=NC(Cl)C1 | 3.53 ± 0.03 | -0.14 ± 0.03 | [1,5] hydrogen shift |

---

Reactions of CC1=C(C(O)OC#N)CC1

| product | barrier (eV) | reaction energy (eV) | kind |
|---|---|---|---|
| CC1(N=C=O)CC/C1=C\O | 0.50 ± 0.03 | -0.99 ± 0.03 | [3,3] sigmatropic shift |
| CC1=C(C=O)CC1.N=C=O | 0.51 ± 0.03 | -0.65 ± 0.03 | loss of isocyanic acid |
| CC1(N=C=O)CC/C1=C/O | 0.60 ± 0.03 | -1.06 ± 0.03 | [3,3] sigmatropic shift |
| C=C(C)C(=C)C(O)OC#N | 1.67 ± 0.03 | -0.26 ± 0.03 | ring opening |
| CC1=C(C=O)CC1.N#CO | 2.75 ± 0.03 | 0.42 ± 0.03 |  |

---

Reactions of O=C(O)C=C=C(O)[SiH2]O

| product | barrier (eV) | reaction energy (eV) | kind |
|---|---|---|---|
| OC#C/C=C(/O)O[SiH2]O | 1.34 ± 0.03 | 0.10 ± 0.03 | [1,5] shift of a group |
| O=C(O)/C=C\C(O)=[SiH]\O | 1.76 ± 0.03 | 0.05 ± 0.03 | [1,3] hydrogen shift |
| O=C1OC1/C=C(/O)[SiH2]O | 2.09 ± 0.03 | 0.57 ± 0.03 |  |
| O=C(O)/C=C\C(=O)[SiH2]O | 2.17 ± 0.03 | -0.63 ± 0.03 | [1,3] hydrogen shift |
| O=C([SiH2]O)C1=CC1(O)O | 2.21 ± 0.03 | 1.76 ± 0.03 |  |